Computed reactions and their energies (electronic energies, gas phase; reactants and products apart; closed-shell steps only; from a machine-learned potential, ±0.03 eV)

From O=C=CS.OC1=CBCC1

| product | reaction energy (eV) |
|---|---|
| OC1=CB(O/C=C\S)CC1 | -2.31 |
| O=C(CS)C1BCCC1=O | -1.13 |
| O=C1C=[S+][BH-]2CCC1(O)C2 | -0.87 |
| O=C(C=S)[C@@H]1BCC[C@H]1O | -0.48 |
| O=C(CS)OC1=CBCC1 | -1.27 |
| O=C=CSC1(O)CBCC1 | -0.45 |
| OC1(OC#CS)CBCC1 | 0.94 |

From C/N=C(/C)[C@@H](C)[C@H](C)N

| product | reaction energy (eV) |
|---|---|
| C/C=C(\C)NC.CC=N | 0.91 |
| C=C(NC)[C@@H](C)[C@H](C)N | -0.04 |
| C=CC(C)/C(C)=N\C.N | 0.76 |
| C.C=N/C(C)=C\C(C)N | 0.90 |

From C/N=C(NOC)/C(C)=C\F

| product | reaction energy (eV) |
|---|---|
| C=O.CNC(=N)/C(C)=C\F | -1.31 |

From C[C@@H]1CCCO[C@H](S)O1

| product | reaction energy (eV) |
|---|---|
| CC(O)CCCOC=S | 0.20 |
| CC(CCCO)OC=S | 0.20 |

From C=C1N[Si]1(C)/N=C\C

| product | reaction energy (eV) |
|---|---|
| CC1CC(=N)[Si](C)=N1 | 0.30 |
| C#C[Si](C)(N)/N=C\C | -1.03 |
| C/C=N\[Si]1(C)N=C1C | -0.26 |

From CCCOCCN

| product | reaction energy (eV) |
|---|---|
| C=CC.NCCO | 0.64 |
| C=CN.CCCO | 0.54 |
| C=N.CCCOC | 1.08 |
| CC(C)OCCN | -0.05 |